[R]CCCl (loss of hydrogen): calculated barriers against R (electronic energies, gas phase; products apart; closed-shell steps only; lowest routes found; machine-learned potential)

R = chloromethyl: ClCCCCl → Cl/C=C\CCl.[H][H]

| R | barrier (kcal/mol) | reaction energy (kcal/mol) |
|---|---|---|
| chloro | 113.0 ± 0.3 | +39.2 ± 0.3 |
| tert-butyl | 114.8 ± 0.5 | +38.2 ± 0.5 |
| ethyl | 115.1 ± 0.4 | +36.4 ± 0.3 |
| isopropyl | 115.6 ± 0.4 | +36.4 ± 0.4 |
| chloromethyl | 117.1 ± 0.3 | +38.7 ± 0.3 |
| H | 118.7 ± 0.2 | +39.0 ± 0.2 |